Calculated reactions, lowest barriers found (gas phase, no zero-point energy; products apart; closed-shell steps only)

Start: Cc1cc(F)oc1C
* C=C=C(C)/C=C(\O)F, barrier 276 ± 2 kJ/mol   reaction energy 132 ± 2 kJ/mol
* CC1=C(C)C1C(=O)F, barrier 276 ± 9 kJ/mol   reaction energy 92 ± 2 kJ/mol
* C=C/C(C)=C\C(=O)F, barrier 297 ± 2 kJ/mol   reaction energy -11 ± 2 kJ/mol
* C=C1OC(F)C=C1C, barrier 344 ± 2 kJ/mol   reaction energy 19 ± 2 kJ/mol
* C=C=C(C)CC(=O)F, barrier 378 ± 2 kJ/mol   reaction energy 56 ± 2 kJ/mol
Start: C#CO/C(C#CCF)=C\N
* NC=C=C=C(C=C=O)CF, barrier 93 ± 3 kJ/mol   reaction energy -157 ± 3 kJ/mol
* C=C1NC=C(C#CCF)O1, barrier 179 ± 3 kJ/mol   reaction energy -177 ± 3 kJ/mol
* C#C.N=CC(=O)C#CCF, barrier 252 ± 3 kJ/mol   reaction energy 8 ± 3 kJ/mol
* C#COC(=C=C=C)C(N)F, barrier 264 ± 3 kJ/mol   reaction energy 20 ± 3 kJ/mol
* C#COC(=C=C=CF)CN, barrier 305 ± 3 kJ/mol   reaction energy 64 ± 3 kJ/mol
Start: C#CSCC#C/N=C\N
* C=C=C(C=C=S)/N=C\N, barrier 95 ± 3 kJ/mol   reaction energy -67 ± 3 kJ/mol
* N/C=N\[C]C1=C[C]SC1, barrier 127 ± 3 kJ/mol   reaction energy 111 ± 9 kJ/mol
* C#CSCC=C=NC=N, barrier 164 ± 3 kJ/mol   reaction energy 6 ± 3 kJ/mol
* C#CSC(=C=C)/N=C\N, barrier 179 ± 3 kJ/mol   reaction energy 18 ± 3 kJ/mol
Start: N=CCSC(=S)C=O
* O=CC1([S-])[NH+]=CCS1, barrier 91 ± 2 kJ/mol   reaction energy 50 ± 2 kJ/mol
* NC1CSC(=C=O)S1, barrier 162 ± 2 kJ/mol   reaction energy -18 ± 2 kJ/mol
* O=C1NCCSC1=S, barrier 250 ± 2 kJ/mol   reaction energy -107 ± 2 kJ/mol
* N/C=C\SC(=S)C=O, barrier 266 ± 2 kJ/mol   reaction energy -9 ± 2 kJ/mol